[R]C(O)(C#N)CC(F)F: calculated barriers against R (electronic energies, gas phase; closed-shell steps only; lowest routes found; from a machine-learned potential, ±0.7 kcal/mol)

R = hydroxy: N#CC(O)(O)CC(F)F → CC(F)F.N#CC(=O)O

barrier, kcal/mol
N#CCC(O)(C#N)CC(F)F → CC(F)F.N#CCC(=O)C#N: 98
N#CC(O)(O)CC(F)F → CC(F)F.N#CC(=O)O: 86
N#Cc1ccc(C(O)(C#N)CC(F)F)cc1 → CC(F)F.N#CC(=O)c1ccc(C#N)cc1: 96
N#CC(O)(Cl)CC(F)F → CC(F)F.N#CC(=O)Cl: 97
N#CC(O)CC(F)F → CC(F)F.N#CC=O: 101